Lowest calculated barriers found (gas phase, electronic energies; products apart; closed-shell steps only)

product, barrier, reaction energy (kcal/mol)

From CC#CC[SiH2]CN
CC#CC[SiH-]C[NH3+]	57.7 ± 0.5	+51.8 ± 0.5
C/C=C1/C[SiH]1CN	62.3 ± 0.5	+7.7 ± 0.5
CC1=CC[SiH2]CN1	84.8 ± 0.5	-27.6 ± 0.5


From CC(=O)[SiH2]CC(C)C
CC(C)C[Si@H]1O[C@H]1C	53.7 ± 0.6	-4.0 ± 0.6
C[SiH2]CC(C)C.[C-]#[O+]	54.1 ± 0.6	-4.2 ± 0.6
C/C(O)=[SiH]/CC(C)C	61.3 ± 0.6	+28.3 ± 0.6
C=C(O)[SiH2]CC(C)C	66.0 ± 0.6	+6.0 ± 0.6
C[C@H]1C[SiH2][C@@](C)(O)C1	81.1 ± 0.6	-4.0 ± 0.6
C.CC(C)C[SiH]=C=O	81.7 ± 0.7	+28.6 ± 0.6
CC1(C)C[SiH2]C1(C)O	87.2 ± 0.6	+10.2 ± 0.6
C.CC1C[SiH2]C(=O)C1	89.7 ± 0.6	+6.2 ± 0.6


From C=CC[SiH2]C[SiH3]
C[C@H]1C[Si@@H]1C[SiH3]	53.0 ± 0.4	+9.9 ± 0.4
C=CC.[SiH2]=C[SiH3]	53.0 ± 0.4	+47.8 ± 0.4
C1C[SiH2]C[SiH2]C1	55.4 ± 2.0	-25.9 ± 0.4
C=CC[SiH]=C.[SiH4]	68.6 ± 0.4	+54.5 ± 0.4
C=CC[SiH3].C=[SiH2]	70.1 ± 0.4	+55.0 ± 0.4
C/C=C\[SiH2]C[SiH3]	78.8 ± 0.4	+0.3 ± 0.4